[1,3] hydrogen shift, calculated (electronic energies, gas phase; closed-shell steps only; from a machine-learned potential, ±0.7 kcal/mol)

(barrier, reaction energy; kcal/mol)
N#CC(S)C(=C(Cl)Cl)N(N)S>>N#CC(S)C(=C(Cl)Cl)N([NH3+])[S-]  34.6  23.9
NC(S)=C=C(OP)C1CO1>>[NH3+]C([S-])=C=C(OP)C1CO1  36.2  23.1
[O-]C1=COC[NH+]=C1>>[O-]C1=C=[NH+]COC1  50.6  10.2
C=NC([SiH3])CC>>C=[NH+]C([SiH2-])CC  56.4  43.8
C[C@@H]1CC(=N)[C@@](C)(S)[C@H](C)C1>>C[C@@H]1C=C(N)[C@@](C)(S)[C@H](C)C1  67.9  0.8
C/C=N/C(CC)(CF)N=O>>C=CNC(CC)(CF)N=O  70.5  5.5
C/N=C1/CSN=C(CO)O1>>C/N=C1/CSN/C(=C/O)O1  73.9  18.3
C/N=C(\S)C(=N)C(C)=O>>C=C(O)C(=N)/C(S)=N/C  74.9  9.6
CC1=C(CN)CCN(N)C1>>CC1=C(CN)CCN([NH3+])[CH-]1  76.5  67.8
C=C1C(=O)CN=C1F>>C=C1C(O)=CN=C1F  81.1  13.3